[R]c1ccccc1 with dimethylborane (addition): computed barriers for 6 substituents R (gas phase, no zero-point energy; relative to separate molecules; lowest routes found; ±0.8 kcal/mol)

R = methyl: CBC.Cc1ccccc1 → CB(C)[C@@H]1C=C[C@@H](C)C=C1

barrier, reaction energy (kcal/mol)
- dimethylamino  31.8  4.8
- methyl  40.6  3.1
- trifluoromethoxy  41.0  0.1
- fluoromethyl  41.8  1.1
- H  42.8  3.1
- formyl  46.1  7.7